Computed reactions, easiest found (electronic energies, gas phase; products apart; ±0.7 kcal/mol)

product, barrier, reaction energy (kcal/mol)

N=C(F)C(=O)/C(S)=C(/N)O
N=C(F)/C(O)=C(\S)C(N)=O	0.5	-2.8
N#CF.NC(=O)/C(S)=C\O	112.9	28.4